Calculated reactions, lowest barriers found (gas phase, electronic energies; products apart; machine-learned potential, ±0.03 eV)

From C=C(Cl)[C@H](O)[C@@](N)(F)S
1. C=C(Cl)C(O)C(N)=S.F; ΔE -0.12 eV, barrier 1.20 eV  (loss of hydrogen fluoride)
2. C=C(Cl)C(O)C(=N)S.F; ΔE 0.42 eV, barrier 1.97 eV  (loss of hydrogen fluoride)
3. C/C(Cl)=C/O.N=C(F)S; ΔE 0.53 eV, barrier 2.40 eV
4. C=C(Cl)C(O)C(=N)F.S; ΔE 0.60 eV, barrier 2.48 eV  (loss of hydrogen sulfide)


From C/C=C(\N)C(=O)C(C)[SiH3]
1. CCC1=C([O-])C(C)[SiH2][NH2+]1; ΔE 0.52 eV, barrier 2.36 eV
2. C/C=C(N)/C(O)=C(\C)[SiH3]; ΔE 0.50 eV, barrier 2.63 eV  ([1,3] hydrogen shift)
3. CC=[SiH2].CCC(N)=C=O; ΔE 2.71 eV, barrier 3.51 eV


From CCC(O)N(C)C(=N)S
1. C/N=C(/N)S.CCC=O; ΔE 0.54 eV, barrier 0.82 eV
2. CCC(O)N(C)C(N)=S; ΔE -0.55 eV, barrier 1.11 eV  ([1,3] hydrogen shift)
3. CCC(O)[NH+](C)C(=N)[S-]; ΔE 0.19 eV, barrier 1.41 eV  ([1,3] hydrogen shift)
4. CCC=O.CNC(=N)S; ΔE 0.51 eV, barrier 2.33 eV